Calculated start, saddle point and product (electronic energies, gas phase; machine-learned potential, ±0.7 kcal/mol)

C=CC1=C(C)C(C)(Br)C1 → C=CC(=C)/C(C)=C(\C)Br (ring opening)

Reactant (Å):
C 1.675 0.591 2.679
C 1.537 -0.156 1.576
C 0.585 0.156 0.537
C 0.258 -0.412 -0.645
C 0.719 -1.570 -1.444
C -0.838 0.581 -0.915
C -2.251 0.060 -1.009
Br -0.466 1.679 -2.512
C -0.421 1.283 0.410
H 2.398 0.345 3.442
H 1.063 1.471 2.833
H 2.160 -1.031 1.435
H 1.109 -1.230 -2.405
H -0.105 -2.254 -1.650
H 1.503 -2.121 -0.927
H -2.964 0.879 -1.070
H -2.468 -0.533 -0.118
H -2.374 -0.571 -1.888
H 0.007 2.275 0.273
H -1.210 1.319 1.164

Transition state (Å), 38.5 kcal/mol above it:
C 1.291 -0.024 2.815
C 1.056 -0.546 1.604
C 0.438 0.197 0.515
C 0.311 -0.191 -0.812
C 1.250 -0.985 -1.657
C -0.873 0.466 -1.237
C -2.277 0.103 -0.822
Br -0.877 1.120 -3.062
C -0.279 1.416 0.640
H 1.703 -0.623 3.613
H 1.082 1.017 3.024
H 1.310 -1.582 1.412
H 1.770 -0.334 -2.361
H 0.730 -1.745 -2.240
H 2.000 -1.466 -1.031
H -2.931 0.971 -0.846
H -2.267 -0.317 0.181
H -2.678 -0.637 -1.517
H -0.027 2.242 -0.007
H -0.812 1.673 1.553

Product (Å), at 3.6 kcal/mol:
C 1.462 -0.702 2.548
C 0.751 -0.874 1.431
C 0.142 0.217 0.644
C 0.173 0.051 -0.833
C 1.530 -0.188 -1.441
C -0.955 0.115 -1.554
C -2.365 0.272 -1.087
Br -0.837 -0.023 -3.453
C -0.383 1.303 1.227
H 1.864 -1.547 3.086
H 1.670 0.286 2.937
H 0.611 -1.876 1.042
H 1.891 0.716 -1.933
H 1.500 -0.977 -2.189
H 2.247 -0.459 -0.669
H -2.762 1.244 -1.380
H -2.422 0.182 -0.005
H -2.993 -0.488 -1.548
H -0.786 2.112 0.635
H -0.422 1.392 2.304

Bond lengths, start to saddle to product (Å; atoms in order): C6-C9 1.56, 2.19, 3.08


CCC(O)C=C=C=C(Cl)NC → CCC(O)C=C=C=C=NC.Cl (loss of hydrogen chloride)

Reactant (Å):
C -1.463 3.366 -0.086
C -0.238 2.865 -0.836
C 0.678 1.974 -0.007
O 1.148 2.770 1.081
C -0.004 0.735 0.505
C 0.365 -0.481 0.136
C 0.745 -1.627 -0.236
C 1.123 -2.826 -0.653
Cl 2.461 -2.993 -1.742
N 0.519 -4.020 -0.348
C -0.473 -4.022 0.710
H -2.037 4.048 -0.710
H -1.171 3.895 0.819
H -2.122 2.545 0.195
H -0.537 2.303 -1.721
H 0.360 3.713 -1.175
H 1.520 1.666 -0.633
H 1.707 2.215 1.628
H -0.819 0.860 1.208
H 1.140 -4.810 -0.380
H -0.854 -5.032 0.823
H -0.065 -3.676 1.663
H -1.294 -3.364 0.433

Transition state (Å), 36.8 kcal/mol above it:
C -1.552 3.672 -0.846
C -0.227 3.026 -1.227
C 0.312 2.065 -0.178
O 0.411 2.789 1.042
C -0.597 0.867 -0.006
C -0.157 -0.362 0.114
C 0.265 -1.559 0.264
C 0.618 -2.775 0.078
Cl 1.408 -3.667 -2.240
N 0.856 -3.971 0.431
C 0.821 -4.463 1.804
H -1.861 4.377 -1.614
H -1.462 4.210 0.096
H -2.351 2.939 -0.741
H -0.319 2.485 -2.170
H 0.527 3.801 -1.371
H 1.297 1.709 -0.487
H 0.835 2.225 1.693
H -1.667 1.034 0.033
H 1.106 -4.541 -0.406
H -0.043 -5.114 1.923
H 1.728 -5.027 1.999
H 0.744 -3.620 2.483

Product (Å), at 13.5 kcal/mol:
C -1.522 3.763 -0.940
C -0.152 3.106 -1.020
C 0.182 2.222 0.174
O 0.185 3.067 1.320
C -0.800 1.094 0.362
C -0.428 -0.169 0.352
C -0.030 -1.379 0.333
C 0.379 -2.592 0.345
Cl 1.248 -5.552 -2.351
N 0.758 -3.757 0.243
C 1.221 -4.541 1.388
H -1.647 4.477 -1.751
H -1.638 4.295 0.002
H -2.325 3.031 -1.023
H -0.070 2.499 -1.923
H 0.622 3.873 -1.073
H 1.176 1.792 0.024
H 0.383 2.526 2.088
H -1.839 1.345 0.535
H 0.974 -4.736 -1.377
H 0.578 -5.412 1.483
H 2.230 -4.885 1.178
H 1.206 -3.964 2.310

Changing bonds at start, saddle and product (Å; atoms numbered as listed): C8-Cl9 1.73, 2.61, 4.10; N10-H20 1.01, 1.04, 1.91; Cl9-H20 2.63, 2.05, 1.30


CC1=C(N)C(C)NN1 → CC(=N)[C@@]1(N)N[C@H]1C ([1,3] shift of a group)

Reactant (Å):
C -1.329 -2.080 -0.583
C -0.447 -0.888 -0.510
C 0.336 -0.446 0.479
N 0.515 -0.951 1.775
C 0.913 0.892 0.090
C 0.240 2.035 0.837
N 0.646 0.954 -1.363
N -0.383 -0.022 -1.653
H -1.029 -2.733 -1.402
H -1.300 -2.652 0.344
H -2.367 -1.793 -0.758
H 0.100 -1.861 1.904
H 1.487 -0.990 2.045
H 1.994 0.939 0.246
H 0.360 1.915 1.912
H 0.664 2.990 0.531
H -0.826 2.042 0.611
H 1.463 0.596 -1.842
H -1.254 0.488 -1.760

Transition state (Å), 44.7 kcal/mol above it:
C -1.598 -1.831 -0.290
C -0.532 -0.850 -0.709
C 0.429 -0.441 0.215
N 0.710 -1.154 1.356
C 1.003 0.947 0.051
C 0.328 1.918 1.013
N 0.899 1.439 -1.292
N -0.511 -0.299 -1.916
H -1.380 -2.831 -0.666
H -1.688 -1.882 0.794
H -2.555 -1.526 -0.712
H 0.808 -2.151 1.282
H 1.344 -0.732 2.010
H 2.075 0.874 0.287
H 0.400 1.590 2.050
H 0.786 2.901 0.916
H -0.724 2.002 0.743
H 1.436 0.822 -1.896
H -1.444 -0.361 -2.332

Product (Å), at -5.6 kcal/mol:
C -1.444 -1.740 0.147
C -0.655 -0.693 -0.584
C 0.706 -0.378 -0.045
N 1.372 -1.516 0.519
C 0.946 0.961 0.553
C -0.105 2.024 0.693
N 1.506 0.616 -0.764
N -1.059 -0.048 -1.608
H -1.004 -2.724 -0.009
H -1.416 -1.557 1.221
H -2.476 -1.748 -0.200
H 1.708 -2.114 -0.227
H 2.192 -1.206 1.023
H 1.701 0.974 1.331
H -0.586 1.962 1.669
H 0.357 3.008 0.609
H -0.862 1.936 -0.082
H 0.906 1.011 -1.487
H -2.005 -0.331 -1.858

Bond lengths, start to saddle to product (Å; atoms in order): N7-N8 1.45, 2.32, 2.78; C3-N7 2.33, 2.45, 1.46